Easiest reactions found, calculated (electronic energies, gas phase; reactants and products apart; closed-shell steps only)

Reactant: CC(=O)/C=C/CF.c1c[nH]cn1
Product: CC1=C[C@H](CF)[C@@H]2N=CN[C@@H]2O1
Reaction energy: -10.7 ± 0.8 kcal/mol
Barrier: 24.1 ± 0.8 kcal/mol

Reactant: CC(=O)/C=C/CF.c1c[nH]cn1
Product: CC(=O)C[C@H](CF)[C@H]1C=NC=N1
Reaction energy: -10.3 ± 0.8 kcal/mol
Barrier: 45.2 ± 0.8 kcal/mol

Reactant: CC(=O)/C=C/CF.c1c[nH]cn1
Product: CC(=O)[C@H](CCF)[C@H]1C=NC=N1
Reaction energy: -8.2 ± 0.8 kcal/mol
Barrier: 50.0 ± 0.8 kcal/mol

Reactant: S=C=C1CC=CO1
Product: O=CC1CC1=C=S
Reaction energy: 8.0 ± 0.5 kcal/mol
Barrier: 50.1 ± 2.1 kcal/mol

Reactant: S=C=C1CC=CO1
Product: C1=COC2=C(C1)S2
Reaction energy: 34.0 ± 0.5 kcal/mol
Barrier: 53.8 ± 0.5 kcal/mol

Reactant: S=C=C1CC=CO1
Product: S=Cc1ccco1
Reaction energy: -31.1 ± 0.5 kcal/mol
Barrier: 63.8 ± 0.5 kcal/mol

Reactant: S=C=C1CC=CO1
Product: S=C=C1CC[C]O1
Reaction energy: 40.1 ± 0.5 kcal/mol
Barrier: 65.5 ± 0.5 kcal/mol

Reactant: C=CC(=O)CSC.C=CO
Product: CSCC1=CCCC(O)O1
Reaction energy: -30.5 ± 0.7 kcal/mol
Barrier: 21.4 ± 0.7 kcal/mol

Reactant: C=CC(=O)CSC.C=CO
Product: CSCC(=O)C(C)CC=O
Reaction energy: -33.4 ± 0.7 kcal/mol
Barrier: 29.6 ± 0.7 kcal/mol

Reactant: C=CC(=O)CSC.C=CO
Product: CSCC1=CCC(O)CO1
Reaction energy: -25.3 ± 0.7 kcal/mol
Barrier: 34.0 ± 0.7 kcal/mol

Reactant: C=CC(=O)CSC.C=CO
Product: C=C/C(=C\SC)OC(C)O
Reaction energy: -13.1 ± 0.7 kcal/mol
Barrier: 34.4 ± 0.7 kcal/mol

Reactant: CC(O)(C#N)c1ccncc1
Product: C=C(C#N)c1ccncc1.O
Reaction energy: 10.0 ± 0.8 kcal/mol
Barrier: 72.3 ± 0.8 kcal/mol

Reactant: CC(O)(C#N)c1ccncc1
Product: C[C@]1(C#N)O[C@]12C=CN=CC2
Reaction energy: 39.6 ± 0.8 kcal/mol
Barrier: 77.5 ± 0.8 kcal/mol

Reactant: CC(O)(C#N)c1ccncc1
Product: CC(=O)c1ccncc1.[C-]#[NH+]
Reaction energy: 26.5 ± 0.8 kcal/mol
Barrier: 82.7 ± 0.8 kcal/mol

Reactant: CC(O)(C#N)c1ccncc1
Product: CC(=O)C#N.c1ccncc1
Reaction energy: 15.8 ± 0.8 kcal/mol
Barrier: 92.5 ± 0.8 kcal/mol

Reactant: CC(O)(C#N)c1ccncc1
Product: CC(O)(C#N)C1=C=CN=CC1
Reaction energy: 74.4 ± 0.8 kcal/mol
Barrier: 113.7 ± 0.8 kcal/mol

Reactant: CC1=C(N)SC=C=C1
Product: C#C/C=C(/C)C(N)=S
Reaction energy: -14.6 ± 0.6 kcal/mol
Barrier: 10.4 ± 0.6 kcal/mol

Reactant: CC1=C(N)SC=C=C1
Product: CC1=CC2=CSC12N
Reaction energy: 21.5 ± 0.6 kcal/mol
Barrier: 49.9 ± 0.6 kcal/mol

Reactant: CC1=C(N)SC=C=C1
Product: CC1=CC#CSC1N
Reaction energy: 24.2 ± 0.6 kcal/mol
Barrier: 67.6 ± 0.6 kcal/mol

Reactant: CC1=C(N)SC=C=C1
Product: C=C=CC(=C)C(N)=S
Reaction energy: -12.3 ± 0.6 kcal/mol
Barrier: 70.5 ± 0.6 kcal/mol

Reactant: N/N=N/C(O)F.O=C1N=CC1Br
Product: NN(/N=C(\O)F)[C@H]1NC(=O)[C@@H]1Br
Reaction energy: -29.0 ± 0.8 kcal/mol
Barrier: 41.5 ± 0.9 kcal/mol

Reactant: N/N=N/C(O)F.O=C1N=CC1Br
Product: N/N=N/[C@H](F)O[C@]1(O)N=C[C@H]1Br
Reaction energy: -6.0 ± 0.8 kcal/mol
Barrier: 43.4 ± 0.9 kcal/mol

Reactant: C=C/C=C/OC.CC(=O)/C=C\C#N
Product: CO[C@H]1C=CC[C@H](C(C)=O)[C@@H]1C#N
Reaction energy: -39.9 ± 0.9 kcal/mol
Barrier: 17.6 ± 0.9 kcal/mol

Reactant: C=C/C=C/OC.CC(=O)/C=C\C#N
Product: CO/C=C/[C@H]1CN=C=C[C@H]1C(C)=O
Reaction energy: 19.2 ± 0.9 kcal/mol
Barrier: 44.6 ± 0.9 kcal/mol

Reactant: CNC(C)(Cl)/C=C/N=C=CCl
Product: C/N=C(C)/C=C/N=C=CCl.Cl
Reaction energy: 13.5 ± 0.8 kcal/mol
Barrier: 18.8 ± 0.8 kcal/mol

Reactant: CNC(C)(Cl)/C=C/N=C=CCl
Product: CN[C@](C)(Cl)[C@H]1C=N/C1=C\Cl
Reaction energy: -5.4 ± 0.8 kcal/mol
Barrier: 41.9 ± 0.8 kcal/mol

Reactant: CNC(C)(Cl)/C=C/N=C=CCl
Product: CNC(C)=C=CN=C=CCl.Cl
Reaction energy: 31.6 ± 0.8 kcal/mol
Barrier: 68.2 ± 0.8 kcal/mol

Reactant: CNC(C)(Cl)/C=C/N=C=CCl
Product: CC1(Cl)CC=N/C(=C/Cl)CN1
Reaction energy: -31.4 ± 0.8 kcal/mol
Barrier: 81.3 ± 0.8 kcal/mol

Reactant: C[Si](C)(C)C(O)(C#N)Cc1ccncc1
Product: C[Si](C)(C)[C@]1(C#N)C[C@H]2C=CN=C[C@@H]2O1
Reaction energy: 30.9 ± 1.1 kcal/mol
Barrier: 91.8 ± 1.1 kcal/mol

Reactant: C[Si](C)(C)C(O)(C#N)Cc1ccncc1
Product: C[Si](C)(C)C(=O)C#N.Cc1ccncc1
Reaction energy: 20.3 ± 1.1 kcal/mol
Barrier: 93.5 ± 1.1 kcal/mol

Reactant: CC(O)(C#N)C1CC1
Product: C=C(C#N)C1CC1.O
Reaction energy: 13.5 ± 0.6 kcal/mol
Barrier: 72.8 ± 0.6 kcal/mol

Reactant: CC(O)(C#N)C1CC1
Product: C.N#CC(=O)C1CC1
Reaction energy: 11.9 ± 0.6 kcal/mol
Barrier: 91.5 ± 0.6 kcal/mol

Reactant: CC(O)(C#N)C1CC1
Product: N=C1CC1(O)C1CC1
Reaction energy: 39.9 ± 0.6 kcal/mol
Barrier: 115.1 ± 0.6 kcal/mol

Reactant: C=CC(=O)COC(F)(F)F.C=CC=C
Product: C=CC1CC=C(COC(F)(F)F)OC1
Reaction energy: -26.1 ± 1.0 kcal/mol
Barrier: 27.3 ± 1.0 kcal/mol

Reactant: C=CC(=O)COC(F)(F)F.C=CC=C
Product: C=CC(=C)C/C=C(\O)COC(F)(F)F
Reaction energy: -16.7 ± 1.0 kcal/mol
Barrier: 44.1 ± 1.0 kcal/mol

Reactant: C=CC(=O)COC(F)(F)F.C=CC=C
Product: C=C=C(COC(F)(F)F)OC(C)C=C
Reaction energy: 12.0 ± 1.0 kcal/mol
Barrier: 54.2 ± 1.0 kcal/mol

Reactant: C=CC(=O)CC(F)F.NO
Product: NOC/C=C(\O)CC(F)F
Reaction energy: -9.5 ± 0.7 kcal/mol
Barrier: 22.6 ± 0.7 kcal/mol

Reactant: C=CC(=O)CC(F)F.NO
Product: C=CC(O)(CC(F)F)NO
Reaction energy: -9.1 ± 0.7 kcal/mol
Barrier: 27.5 ± 0.7 kcal/mol

Reactant: C=CC(=O)CC(F)F.NO
Product: NOCCC(=O)CC(F)F
Reaction energy: -16.1 ± 0.7 kcal/mol
Barrier: 43.0 ± 0.7 kcal/mol

Reactant: C=CC(=O)CC(F)F.NO
Product: CC(ON)C(=O)CC(F)F
Reaction energy: -18.4 ± 0.7 kcal/mol
Barrier: 45.3 ± 0.7 kcal/mol

Reactant: C=CC(=O)CC(F)F.NO
Product: CC(NO)C(=O)CC(F)F
Reaction energy: -22.0 ± 0.7 kcal/mol
Barrier: 46.9 ± 0.7 kcal/mol